C#Cc1ccccc1 with 6 partners: lowest computed barriers found (gas phase, no zero-point energy; relative to separate molecules; closed-shell steps only; machine-learned potential, ±0.8 kcal/mol)

barrier and reaction energy in kcal/mol
nitrone → CN1CC(c2ccccc2)=CO1   15   -46
methyl azide → Cn1nncc1-c1ccccc1   19   -69
cyclopentadiene → C1=C[C@H]2C[C@@H]1C=C2c1ccccc1   21   -33
hydrogen bromide → C=C(Br)c1ccccc1   30   -31
ethanol → CCO/C=C/c1ccccc1   49   -32
boron trifluoride → F/C=C(/B(F)F)c1ccccc1   74   +4